C=CCC(=O)F with 6 partners: lowest computed barriers found (gas phase, electronic energies; relative to the pair in contact; products in contact; ±3 kJ/mol)

barrier and reaction energy in kJ/mol
cyanomethanide → C=C/C=C(\[O-])F.CC#N   8   -111
azide ion → C=C/C=C(/[O-])F.[N-]=[N+]=N   52   +35
acetylium → C=CCC#[O+].CC(=O)F   54   -11
borohydride → C=CCC=O.[BH3-]F   105   -99
acetaldehyde enolate → C=C/C=C(\[O-])F.C=CO   2   -44
dihydrogen phosphate → C=CCC(=O)OP([O-])(O)(O)F   119   +75